Easiest reactions found, calculated (gas phase, electronic energies; reactants and products apart; from a machine-learned potential, ±0.3 kcal/mol)

reactant: C=CBr.[SiH4]
product: [SiH3]CCBr
reaction energy: -33.4 kcal/mol
barrier: 52.8 kcal/mol

reactant: C=CBr.[SiH4]
product: CC([SiH3])Br
reaction energy: -33.3 kcal/mol
barrier: 54.9 kcal/mol

reactant: C=CBr.[SiH4]
product: C=C.[SiH3]Br
reaction energy: -33.8 kcal/mol
barrier: 60.5 kcal/mol

reactant: C=CBr.[SiH4]
product: C=C([SiH3])Br.[H][H]
reaction energy: +3.1 kcal/mol
barrier: 74.3 kcal/mol

* * *

reactant: C=C.[SiH4]
product: CC[SiH3]
reaction energy: -32.4 kcal/mol
barrier: 51.1 kcal/mol

reactant: C=C.[SiH4]
product: C=C[SiH3].[H][H]
reaction energy: +4.7 kcal/mol
barrier: 76.5 kcal/mol